Calculated reactions (gas phase, no zero-point energy; closed-shell steps only)

From O=C(CO)CC(F)F

| product | barrier (kcal/mol) | kind |
|---|---|---|
| C=CF.O=C(F)CO | 65 ± 1 |  |
| F.O=C(/C=C/F)CO | 67 ± 1 | loss of hydrogen fluoride |
| C=O.CC(F)F.[C-]#[O+] | 73 ± 1 |  |
| O/C=C(/O)CC(F)F | 74 ± 1 | [1,3] hydrogen shift |
| OC/C(O)=C/C(F)F | 74 ± 1 | [1,3] hydrogen shift |
| O=CC(=O)CC(F)F.[H][H] | 99 ± 1 | loss of hydrogen |
| O=C(CO)C(F)CF | 102 ± 1 |  |


From O=C(CO)CC1CCC1

| product | barrier (kcal/mol) | kind |
|---|---|---|
| OC1(CC2CCC2)CO1 | 56 ± 1 |  |
| C=C.C=CCC(=O)CO | 68 ± 2 | retro-[2+2] cycloaddition |
| O/C=C(/O)CC1CCC1 | 71 ± 1 | [1,3] hydrogen shift |
| OC/C(O)=C/C1CCC1 | 75 ± 1 | [1,3] hydrogen shift |
| C=O.CC1CCC1.[C-]#[O+] | 76 ± 1 |  |
| C=C1CCC1.O=CCO | 76 ± 1 |  |
| CCC/C=C/C(=O)CO | 82 ± 1 |  |
| C=C(CC)CC(=O)CO | 83 ± 2 |  |
| CCCC1CC(=O)CO1 | 84 ± 1 |  |
| C=O.O=CCC1CCC1 | 108 ± 1 | loss of formaldehyde |


From C=CCCC(=O)[C@H](O)[C@H]1CO1

| product | barrier (kcal/mol) | kind |
|---|---|---|
| C=CCC[C@]1(O)O[C@@H]1[C@H]1CO1 | 54 ± 1 |  |
| C=CCCC(=O)/C(O)=C/CO | 62 ± 1 |  |
| C[C@@H]1CC=C([C@H](O)[C@H]2CO2)O1 | 68 ± 1 |  |